Lowest calculated barriers found (gas phase, no zero-point energy; products apart; closed-shell steps only)

reaction, reaction energy, barrier (kcal/mol)
NN1NN2CC2C1=O>>Cc1n[nH]n(N)c1=O  -35.0 ± 0.6  46.9 ± 2.1
NN1NN2CC2C1=O>>NN1NN=CCC1=O  -24.2 ± 0.6  52.7 ± 2.1
NN1NN2CC2C1=O>>NN1N=NCC=C1O  -14.6 ± 0.6  55.4 ± 0.6
NN1NN2CC2C1=O>>N=NC(=O)C1CN1N  6.0 ± 0.6  60.6 ± 0.6
SC1CC=NCC1>>C1C[C@H]2C[C@@H](N1)S2  7.9 ± 0.5  46.5 ± 0.5
SC1CC=NCC1>>C=CN=C.C=CS  46.0 ± 0.5  66.5 ± 0.5
SC1CC=NCC1>>C1=CCN=CC1.S  19.6 ± 0.5  71.4 ± 0.5
SC1CC=NCC1>>CC/N=C\CC=S  22.3 ± 0.5  81.4 ± 0.5
SC1CC=NCC1>>C/C=N\CCC=S  20.4 ± 0.5  83.7 ± 0.5
SC1CC=NCC1>>[C-]#[N+]CCC(C)S  17.0 ± 0.5  85.9 ± 0.5